Isomers, calculated energies in kJ/mol (electronic energies, gas phase; best shapes found; machine-learned potential, ±3 kJ/mol)

C[C@H]1CSC(C)(C)[C@@]1(C)Cl  0
C[C@@H]1C(C)(C)SC[C@]1(C)Cl  1
CC(C)[C@@](C)(Cl)[C@@H](C)C=S  81
C=C(C)[C@@](C)(Cl)[C@@H](C)CS  85

C[C@H](C(=N)C=O)C(=O)[C@@H](O)F  0
C[C@H](C=N)C(=O)[C@H](F)OC=O  3
C[C@H]1C(=O)[C@H](F)ON[C@H]1C=O  147
C/C=C(/O)C(F)O/N=C\C=O  214
C/C=C(\O)C(F)ONC=C=O  262
C[C@@H](/C(O)=C/F)[C@H](C=O)N=O  269
C[C@H]1C([O-])=C(F)O[NH2+][C@H]1C=O  399

CC1=C(SNCS)OO1  0
C=C=C(OO)SNCS  61
C=C=C(OO)S[NH2+]C[S-]  184

CCO[Si](C)(C)Cl  0
CC[Si](C)(Cl)OC  24
COC[Si](C)(C)Cl  178
COC(Cl)[SiH](C)C  327
COC[SiH](C)CCl  362

CCC1=CN=C(CO)C1  0
CCC1=CC(CO)N=C1  2
CCC1C=N/C(=C/O)C1  7
C=C1CC(O)(CC)C=N1  9
CCC1C=NC(CO)=C1  18
OCC1CC2(C=N1)CC2  51
CC[C@H]1C=N[C@@]2(CO2)C1  65

C=C(C)[C@H]1CC[C@@H](F)OC1=C  0
C=CC(F)C/C(C)=C\C(C)=O  4
C=C(C)C(C/C=C\F)C(C)=O  12
C=C(C)[C@H]1C[C@H](CF)OC1=C  19
CC(=O)[C@H]1C[C@H]2[C@@H](F)C[C@]21C  31
C=C1CO[C@H](C)[C@@H]1C/C=C\F  50